Lowest calculated barriers found (gas phase, electronic energies; products apart, ions in contact; closed-shell steps only; ±0.6 kcal/mol)

reaction, reaction energy, barrier (kcal/mol)
CN1CCCC(Br)=C1N>>C[NH+]1CCCC(Br)=C1[NH-],35.3,54.2
CN1CCCC(Br)=C1N>>CN1CCCC(Br)C1=N,-8.3,55.4
CN1CCCC(Br)=C1N>>C=C.C=C(Br)/C(N)=N/C,34.6,57.2
CN1CCCC(Br)=C1N>>CN1CCC=CC1=[NH2+].[Br-],-8.8,66.1
CN1CCCC(Br)=C1N>>CN1C[C@@H]2C[C@@H]2C1=[NH2+].[Br-],-1.0,75.5
C=C(CNC)C(C)O>>C=CC(=C)CNC.O,13.2,74.8
C=C(CNC)C(C)O>>C=CCNC.CC=O,17.2,90.2
C=C(CNC)C(C)O>>C.C=C(C=O)CNC,9.6,91.7
C/C=C1\CO[SiH2]NC1OC>>C=O.CCC1=CN[SiH2]OC1,10.8,43.5
C/C=C1\CO[SiH2]NC1OC>>C/C=C1/C=N[SiH2]OC1.CO,15.2,54.3
C/C=C1\CO[SiH2]NC1OC>>C=C(CC)C(N[SiH]=O)OC,8.8,54.8
C/C=C1\CO[SiH2]NC1OC>>C=CC(=C)C(N[SiH2]O)OC,1.6,68.1
C/C=C1\CO[SiH2]NC1OC>>CC[C@@]12CO[SiH2]N1[C@H]2OC,12.7,78.3
CCCC(C)C(=N)O>>CCCC(C)C(N)=O,-11.3,33.9
CCCC(C)C(=N)O>>CCCC(C)C#N.O,8.5,63.4
CCCC(C)C(=N)O>>CCCC(C)=C=N.O,35.3,84.0
CCCC(C)C(=N)O>>CCCC(C)N=C=O.[H][H],22.3,101.3